Easiest reactions found, calculated (gas phase, no zero-point energy; reactants and products apart; from a machine-learned potential)

CC(C#CN(C)CF)CN

| product | barrier (kJ/mol) | reaction energy (kJ/mol) |
|---|---|---|
| C=N.CC=C=CN(C)CF | 213 ± 3 | 80 ± 3 |
| CC1C=C(N(C)CF)NC1 | 293 ± 9 | -139 ± 3 |
| C=C(C)C#CN(C)CF.N | 298 ± 3 | 48 ± 3 |
| CN=C=C(CF)C(C)CN | 314 ± 3 | -53 ± 3 |

* * *

FNC1C=N1.O=C1CC=C1Cl

| product | barrier (kJ/mol) | reaction energy (kJ/mol) |
|---|---|---|
| O[C@]1(N(F)[C@@H]2C=N2)CC=C1Cl | 128 ± 3 | -46 ± 3 |

* * *

C=C=NC(C)(S)Br

| product | barrier (kJ/mol) | reaction energy (kJ/mol) |
|---|---|---|
| CC#N.CC(=S)Br | 100 ± 2 | -62 ± 2 |
| C=C(Br)/N=C(/C)S | 139 ± 2 | -61 ± 2 |
| C=C=[NH+]C(C)([S-])Br | 159 ± 2 | 127 ± 2 |
| Br.C=C=NC(C)=S | 173 ± 2 | 42 ± 2 |
| C=C(S)Br.CC#N | 177 ± 2 | -26 ± 2 |